[1,3] shift of a group, calculated barrier (gas phase, electronic energies; closed-shell steps only; machine-learned potential)

(barrier; kJ/mol)
O=C=NC1(O)CO1 | O=C(O)/N=C1\CO1 | 195 ± 2
O=C=NC1(O)CO1 | O=C1COC(O)=N1 | 196 ± 2
C[C@@H]1C=C(F)O[C@H]1Cl | C[C@H]1[C@H](Cl)[C@H]1C(=O)F | 207 ± 9
ClC#CON(Br)C1CN1 | O=C=C(Cl)N(Br)C1CN1 | 48 ± 3
O=C1N[SiH](O)CO1 | N=C1OC[SiH](O)O1 | 325 ± 2
C/C(=C\O)C(Br)CS | C/C(=C\CS)C(O)Br | 153 ± 2
C#C/C(=C\C)[Si](C)(C)O | CC=C=C=C[Si](C)(C)O | 231 ± 3